Loss of isocyanic acid, calculated (gas phase, no zero-point energy; products apart; closed-shell steps only; machine-learned potential, ±3 kJ/mol)

(barrier, reaction energy; kJ/mol)
N#CO[C@@]1(O)CC[C@@H]1O>>N=C=O.O=C1CCC1O  78  -38
N#CO[C@@H]1C(=O)[C@H]1C#CF>>N=C=O.O=C1C=C1C#CF  131  -76
N#CO[C@@]1(O)CC[C@@H]1O>>N=C=O.OC1=C(O)CC1  140  +11
NC(=O)C(C=O)CC(F)(F)F>>N=C=O.O/C=C/CC(F)(F)F  175  +99
NC(=O)C(C=O)CC(F)(F)F>>N=C=O.O/C=C\CC(F)(F)F  192  +98
C=C1CC(N)(N=C=O)C1=O>>C=C1CC(=N)C1=O.N=C=O  199  +77
NC(=O)CC(=O)OO>>C=C(O)OO.N=C=O  230  +181
NC(=O)C(C=O)CCF>>N=C=O.O=CCCCF  356  +62
CC(C)(C)C(C=O)CC(N)=O>>CC(C=O)C(C)(C)C.N=C=O  362  +74
NC(=O)CC(C=O)C1CC1>>CC(C=O)C1CC1.N=C=O  362  +73